Computed activation energies (gas phase, no zero-point energy; relative to separate molecules; closed-shell steps only; machine-learned potential)

reaction, barrier (kJ/mol)
C=C(C)C(C)(C)C(C)NO -> C=C(C)C(C)(C)C(C)[NH2+][O-] | 204 ± 3
C=C(C)C(C)(C)C(C)NO -> C=C(C)C(C)(C)C(C)=N.O | 245 ± 3
C=C(C)C(C)(C)C(C)NO -> C/C=N/O.C=C(C)C(C)C | 385 ± 3
C[C@]1(F)CN[C@](F)(Cl)O1 -> CC1(F)CN=C(F)O1.Cl | 92 ± 3
C[C@]1(F)CN[C@](F)(Cl)O1 -> CC1(F)CN=C(Cl)O1.F | 189 ± 3
C[C@]1(F)CN[C@](F)(Cl)O1 -> C=C1CNC(F)(Cl)O1.F | 230 ± 3
C[C@]1(F)CN[C@](F)(Cl)O1 -> CC1=CNC(F)(Cl)O1.F | 259 ± 3
C[C@]1(F)CN[C@](F)(Cl)O1 -> CC(O)(F)C/N=C(\F)Cl | 264 ± 3
C[C@]1(F)CN[C@](F)(Cl)O1 -> C=C(F)CNC(O)(F)Cl | 295 ± 3
C[C@H]1OC[C@@]1(C)CF -> C=CC(C)(CO)CF | 270 ± 2
Cl[C@]12CS[Si@H]1C2 -> C=C(Cl)C[SiH]=S | 93 ± 2
Cl[C@]12CS[Si@H]1C2 -> C=C1CS[SiH]1Cl | 178 ± 2
Cl[C@]12CS[Si@H]1C2 -> Cl[Si@@H]1C[C@]12CS2 | 237 ± 2
C=C1NC[C@H](N)[C@@]1(N)N=O -> C=C(NCC=N)/C(N)=N/O | 95 ± 3
C=C1NC[C@H](N)[C@@]1(N)N=O -> C=C1[N-]C[C@H](N)[C@@]1(N)[NH+]=O | 219 ± 9
C=C1NC[C@H](N)[C@@]1(N)N=O -> C/C(NCC=N)=C(\N)N=O | 241 ± 3
C=C1NC[C@H](N)[C@@]1(N)N=O -> C[C@@]12NC[C@H](N)[C@]1(N=O)N2 | 247 ± 3
C=C=C(Br)SC.N#CNC=C=N -> C=CC(Br)(SC)C(=N)/C=N\C#N | 99 ± 4
C=C=C(Br)SC.N#CNC=C=N -> C=C/C(Br)=[S+]/C.N#C[N-]C=C=N | 117 ± 9
BrC#CN1NC12CN2 -> BrC=C=NNC1=NC1 | 110 ± 2
BrC#CN1NC12CN2 -> N=C1CC(Br)=C=NN1 | 173 ± 2
BrC#CN1NC12CN2 -> BrC1=[C-]N2NC23C[NH+]13 | 178 ± 2
CC(S)(Cl)C=N.CCC1=NC1O -> CC[C@]1(NC[C@](C)(S)Cl)N=C1O | 133 ± 4
CC(S)(Cl)C=N.CCC1=NC1O -> CC[C@]1([C@@H](N)[C@](C)(S)Cl)N=C1O | 192 ± 4
C=C1CNCC2=C1C2 -> C=C=C1CC1=C.C=N | 235 ± 3
C=C1CNCC2=C1C2 -> CC1=C2CC2=CNC1 | 263 ± 4
C=C1CNCC2=C1C2 -> CC1=C2C=C2CNC1 | 274 ± 3
C=C1CNCC2=C1C2 -> C=NCC(=C)C1=CC1 | 290 ± 2
CPC(ON/C=N/O)[SiH2]O -> CPC(=O)[SiH2]O.N=CNO | 120 ± 3
CPC(ON/C=N/O)[SiH2]O -> CPC(ONC#N)[SiH2]O.O | 252 ± 3
NN[C@H]1NC[C@@H]1CC[SiH3] -> NCC(/C=N/N)CC[SiH3] | 229 ± 3
COC(N)N(N)C1=CCNO1 -> COC=N.NNC1=CCNO1 | 215 ± 3
COC(N)N(N)C1=CCNO1 -> COC(N)/[N+](N)=C1/CC[N-]O1 | 242 ± 3